Calculated relative energies of isomers, kJ/mol (gas phase, no zero-point energy; best shapes found; machine-learned potential)

O=C(CC1CC1)O/N=C/Cl < O=NC(Cl)C(=O)CC1CC1 < O/C(=C/C1CC1)O/N=C/Cl
0, 90 ± 3, 93 ± 3

CCC(=S)/C=N/S < S=C1CCC1NS ≈ S=C1CC(NS)C1 < SNC1CC=C1S < CCC1C(=S)N1S < S=[NH+][C@H]1CC[C@@H]1[S-] < [S-]NC1CCC1=[SH+]
0, 58 ± 2, 58 ± 2, 86 ± 2, 94 ± 2, 166 ± 9, 177 ± 9